Calculated reactions, lowest barriers found (electronic energies, gas phase; reactants and products apart; closed-shell steps only; machine-learned potential, ±0.7 kcal/mol)

From CN1[SiH2]COC12COC=N2

| product | barrier (kcal/mol) | reaction energy (kcal/mol) | kind |
|---|---|---|---|
| CN([SiH2]CO)c1cocn1 | 49 | -1 |  |
| C=N[SiH2]COC1=NCOC1 | 53 | 19 |  |
| CN1C/C(=N\C=O)OC[SiH2]1 | 55 | 5 |  |
| CN1[SiH2]COC2N=C1CO2 | 65 | 16 | [1,3] shift of a group |
| CN[SiH2]COc1cocn1 | 67 | 7 |  |
| CN([SiH2]C=O)C1=NCOC1 | 70 | 8 |  |


From CCOOC(=O)CC

| product | barrier (kcal/mol) | reaction energy (kcal/mol) | kind |
|---|---|---|---|
| CC=O.CCC(=O)O | 37 | -55 | loss of acetaldehyde |
| C1CO1.CCC(=O)O | 55 | -29 |  |
| CCC(=O)OCOC | 68 | -50 |  |


From CC(Br)=C=O.CC(C)(F)N1NN1

| product | barrier (kcal/mol) | reaction energy (kcal/mol) | kind |
|---|---|---|---|
| C/C(Br)=C(/O)N1NN1C(C)(C)F | 72 | -22 | addition |


From C1NO[SiH2]1.CCC(O)C=S

| product | barrier (kcal/mol) | reaction energy (kcal/mol) | kind |
|---|---|---|---|
| CC[C@H](O)CS[Si@H]1CNO1 | 12 | -52 | addition |
| CCC(C=S)O[SiH2]ONC | 22 | -55 |  |
| CC[C@H]1O[SiH2]ONC[C@H]1S | 29 | -75 |  |